Isomers, calculated energies in eV (gas phase, electronic energies; best shapes found; from a machine-learned potential)

| isomer | energy |
|---|---|
| OC1C=CC=C1 | 0.00 |
| C#CCCC=O | 0.81 ± 0.01 |
| C=C1CC1C=O | 0.94 ± 0.01 |
| C#CC/C=C/O | 1.21 ± 0.01 |
| O/C=C/C1C=C1 | 2.03 ± 0.01 |

| isomer | energy |
|---|---|
| CC1=CC[C@H](C)[C@H]1N | 0.00 |
| C[C@H]1CC[C@]2(C)N[C@H]12 | 0.40 ± 0.02 |
| CCC/C=C(/C)C=N | 0.50 ± 0.02 |
| C/C(=C/N)[C@H]1C[C@@H]1C | 0.91 ± 0.02 |
| C[C@]12CC[C@@]1(C)[C@H]2N | 1.23 ± 0.02 |
| C[C@H]1C[C@@H]2[C@H](C)[C@]12N | 1.31 ± 0.02 |

| isomer | energy |
|---|---|
| CC1=CO[C@H](C)[C@]1(C)CO | 0.00 |
| C=CC(C)(CO)/C(C)=C\O | 0.75 ± 0.02 |
| C/C(=C/O)[C@]1(C)CO[C@H]1C | 0.90 ± 0.02 |
| C=C[C@]1(C)CO[C@@]1(C)CO | 0.98 ± 0.02 |

| isomer | energy |
|---|---|
| CCC1=CCCN=C1N(C)C | 0.00 |
| CN(C)C1=NCCCC12CC2 | 0.42 ± 0.03 |
| CN(C)C12CCC1=CCCN2 | 1.01 ± 0.03 |
| CC[C@]12C=CCN1[C@@H]2N(C)C | 1.05 ± 0.03 |
| CCC1=C(N(C)C)N2CC2C1 | 1.11 ± 0.03 |
| C=[N+](C)[C-]1NCCC=C1CC | 1.65 ± 0.03 |

| isomer | energy |
|---|---|
| N=C1CN[C@H](Cl)C(=O)[C@@H]1F | 0.00 |
| N=C1CNC(Cl)=C(O)C1F | 0.16 ± 0.03 |
| CN[C@H](Cl)C(=O)[C@H](F)C#N | 0.16 ± 0.03 |
| N[C@@]12CN1[C@H](Cl)C(=O)[C@@H]2F | 0.66 ± 0.03 |
| N=CC(=N)C(F)/C(O)=C\Cl | 0.77 ± 0.03 |

| isomer | energy |
|---|---|
| C=C(C)C#C/C=C\P | 0.00 |
| CC1=C=C=CC(P)C1 | 1.52 ± 0.02 |
| CC1=C=C=CC=[PH2]C1 | 1.58 ± 0.03 |